Calculated relative energies of isomers, kJ/mol (electronic energies, gas phase; best shapes found)

| isomer | energy |
|---|---|
| O=C=CCc1ccco1 | 0 |
| O=C=C/C=C1\C=CCO1 | 49 ± 2 |
| O=C=C/C=C1/CC=CO1 | 51 ± 2 |
| O=C1CC1c1ccco1 | 79 ± 2 |
| OC1=CC1c1ccco1 | 164 ± 2 |
| O[C]/C=C\c1ccco1 | 207 ± 2 |

---

| isomer | energy |
|---|---|
| C/N=C(\C)C(Cl)(C#N)OC | 0 |
| C/N=C1\CC(=N)C1(Cl)OC | 65 ± 3 |
| C/N=C(\C)C1(Cl)[C]NCO1 | 117 ± 3 |

---

| isomer | energy |
|---|---|
| CC1(C)CSC1 | 0 |
| CC/C(C)=C\S | 5 ± 2 |
| CSC=C(C)C | 6 ± 2 |
| C=C(C)CSC | 12 ± 2 |
| CSC1(C)CC1 | 42 ± 2 |

---

| isomer | energy |
|---|---|
| CS/C=C\C=O | 0 |
| CC1C2C1S2=O | 176 ± 2 |
| CS(=O)C1C=C1 | 243 ± 2 |
| CSOC1C=C1 | 247 ± 2 |
| [CH2-][S+](O)C1C=C1 | 366 ± 2 |

---

| isomer | energy |
|---|---|
| CC#CC(C)(C)C | 0 |
| C#CCC(C)(C)C | 13 ± 1 |
| C/C=C1\CC1(C)C | 29 ± 1 |
| CC(C)(C)C1=CC1 | 90 ± 1 |
| CC(C)CC1=CC1 | 98 ± 1 |

---

| isomer | energy |
|---|---|
| NC1CCCNC1 | 0 |
| C[C@@H]1C[C@@H](N)CN1 | 12 ± 2 |
| C=CCC(N)CN | 58 ± 2 |
| C[C@@H]1C[C@@H](CN)N1 | 83 ± 2 |